Isomers by computed energy, kcal/mol (gas phase, no zero-point energy; best shapes found; from a machine-learned potential, ±0.7 kcal/mol)

| isomer | energy |
|---|---|
| CC(C)(S)[C@@H]1C(=S)S[C@]1(C)Br | 0.0 |
| CC(S)(Br)C1=C(S)SC1(C)C | 8.2 |
| CC(C)(S)C1=C(S)SC1(C)Br | 9.1 |
| C/C(S)=C(/C(=S)Br)C(C)(C)S | 14.0 |
| CC(C)(S)C(=C=S)C(C)(S)Br | 19.8 |

---

| isomer | energy |
|---|---|
| CC12CCN=C(CSC1)C2 | 0.0 |
| CC1=NCCC(C)(C=S)C1 | 2.5 |
| C=C1CC(C)(C=S)CCN1 | 9.2 |
| C[C@@]1(C=S)CC[C@@]2(CN2)C1 | 22.8 |
| C=CC(C)(C=S)CC(C)=N | 23.0 |
| C=NC(=C)CC(C)(C)C=S | 27.8 |

---

| isomer | energy |
|---|---|
| C=NCC(=O)C(C)C(C)=O | 0.0 |
| CC(=O)C(C)C1=CNCO1 | 1.9 |
| C/C(O)=C(\C)C1=CNCO1 | 10.5 |
| C=C(O)C(C)C1=CNCO1 | 13.5 |
| CC(=O)C(C)=C=CNCO | 16.8 |
| CC(=O)[C@@H](C)[C@H]1[CH-][NH+]=CO1 | 35.7 |

---

| isomer | energy |
|---|---|
| C=C(C)C(=O)C(O)Cl | 0.0 |
| CC1(C)OC1C(=O)Cl | 6.5 |
| CC1(C)OC(Cl)C1=O | 9.4 |
| CC(C)(C=O)O[C]Cl | 46.0 |